Calculated start, saddle point and product (electronic energies, gas phase; ±0.6 kcal/mol)

CC(=O)CC=N.[C-]#N → CC([O-])(C#N)CC=N (addition)

Start (Å)
C -0.68 -0.20 1.83
N -0.22 -0.53 2.98
C 0.13 -0.30 0.60
C 0.20 1.01 -0.16
C 0.99 0.98 -1.43
O -0.38 2.01 0.23
H -1.70 0.16 1.70
H -0.94 -0.40 3.68
H -0.31 -1.03 -0.10
H 1.14 -0.64 0.83
H 2.00 0.62 -1.23
H 1.02 1.97 -1.88
H 0.53 0.25 -2.11
C -0.66 -1.75 -2.93
N -1.07 -1.95 -1.85

Saddle point (Å), 9.2 kcal/mol above the start
C -0.42 -0.45 1.70
N -0.03 -0.78 2.88
C 0.50 -0.46 0.53
C 0.15 0.69 -0.43
C 0.93 0.63 -1.74
O -0.05 1.81 0.09
H -1.45 -0.16 1.48
H -0.82 -0.72 3.52
H 0.43 -1.42 0.02
H 1.52 -0.32 0.88
H 1.97 0.91 -1.52
H 0.51 1.36 -2.43
H 0.91 -0.36 -2.19
C -1.53 -0.09 -1.12
N -2.59 -0.42 -1.49

Product (Å), 4.8 kcal/mol from the start
C -0.42 -0.45 1.71
N 0.00 -0.84 2.85
C 0.44 -0.49 0.48
C -0.04 0.59 -0.52
C 0.91 0.59 -1.74
O -0.18 1.77 0.06
H -1.43 -0.07 1.56
H -0.75 -0.74 3.53
H 0.41 -1.50 0.06
H 1.46 -0.26 0.76
H 1.89 0.91 -1.38
H 0.55 1.32 -2.46
H 1.00 -0.39 -2.22
C -1.39 0.06 -1.07
N -2.42 -0.29 -1.46

Bond lengths, start to saddle to product (Å; atoms in order): C4–C14 4.01, 1.98, 1.55